Loss of hydrogen, calculated (gas phase, no zero-point energy; closed-shell steps only; from a machine-learned potential, ±0.6 kcal/mol)

barrier in kcal/mol
- CC#C[SiH2]N(C)C → CC#C[SiH]1CN1C.[H][H]: 90.3
- CCC(F)/C=C(\O)C(C)C → CC/C(F)=C/C(=O)C(C)C.[H][H]: 63.4
- CC(O)CSN → CC(=O)CSN.[H][H]: 91.8
- NC1=C(S)CC(S)C1 → N=C1CC(S)CC1=S.[H][H]: 61.4